Calculated barriers (electronic energies, gas phase; relative to separate molecules; closed-shell steps only; from a machine-learned potential)

C[C@@]1(O)CCC[C@H]1CC=O

| product | barrier (eV) |
|---|---|
| C=CO.CC1(O)C=CCC1 | 2.62 ± 0.02 |
| C=C1CCCC1CC=O.O | 3.05 ± 0.02 |
| C=C=O.CC1(O)CCCC1 | 3.57 ± 0.02 |
| C.O=CCC1CCCC1=O | 3.77 ± 0.02 |
| CCCC(C)(O)/C=C/C=O | 3.97 ± 0.09 |
| C[C@]1(CC=O)CCC[C@@H]1O | 5.45 ± 0.02 |

CC1=CCC=C=C1N

| product | barrier (eV) |
|---|---|
| CC1=CCC=CC1=N | 0.86 ± 0.02 |
| C#C/C(N)=C(/C)C=C | 1.21 ± 0.03 |
| CC1=C(N)C#CCC1 | 2.42 ± 0.02 |
| C=C1C(N)=C[C@@H]2C[C@H]12 | 3.47 ± 0.02 |

c1c2ccc(c#1)CC2

| product | barrier (eV) |
|---|---|
| C=c1c#cc(=C)cc1 | 0.09 ± 0.02 |
| C1=C=C=CC=C=1.C=C | 1.72 ± 0.03 |
| C1=CC2C3=C2C=1CC3 | 1.77 ± 0.02 |

Cn1nc(Br)c(=S)s1.N[SiH2]NCO

| product | barrier (eV) |
|---|---|
| Br.Cn1nc(N[SiH2]NCO)c(=S)s1 | 1.59 ± 0.04 |
| Br.Cn1nc(OCN[SiH2]N)c(=S)s1 | 1.87 ± 0.04 |
| CN1N=C(Br)C(SN(CO)[SiH2]N)S1 | 2.60 ± 0.04 |
| C/[N+]([S-])=N/C(Br)C(=S)OCN[SiH2]N | 2.80 ± 0.04 |

C/C=C(\C)C(N)(N)OC

| product | barrier (eV) |
|---|---|
| C/C=C(\C)C(=N)OC.N | 2.43 ± 0.03 |
| CC[C@@]1(C)N[C@@]1(N)OC | 3.22 ± 0.03 |

CC1=NC(=O)[C]OC1=C=O

| product | barrier (eV) |
|---|---|
| CC(=C=C=O)N=C=O.[C-]#[O+] | 0.05 ± 0.03 |